Easiest reactions found, calculated (electronic energies, gas phase; reactants and products apart; closed-shell steps only)

product, reaction energy, barrier (kcal/mol)

**C1PC2SN2S1.CSCC(=O)P**
CSCC(=O)P1CSN2SC21.P	-10.7 ± 0.8	54.8 ± 0.9

**C=CO.CC(=O)OC[Si](C)(C)Cl**
CC(O)(CC=O)OC[Si](C)(C)Cl	-4.5 ± 0.8	25.8 ± 0.8
CC(=O)O[Si](C)(C)CCC=O.Cl	-16.9 ± 0.8	40.7 ± 0.8
C=C(OC[Si](C)(C)Cl)OC(C)O	+7.8 ± 0.8	48.3 ± 0.8
CC(OCC=O)OC[Si](C)(C)Cl	+10.3 ± 0.8	69.0 ± 0.8
CC(O)(/C=C/O)OC[Si](C)(C)Cl	+5.9 ± 0.8	76.2 ± 0.8
CC(=O)OC[Si@@](C)(Cl)C[C@@H](C)O	-18.7 ± 0.8	82.7 ± 0.8

**CC(C)=C(Cl)CCN**
C=C(Cl)C(C)C.C=N	+24.1 ± 0.6	54.1 ± 0.6
CC(C)=C=CCN.Cl	+29.9 ± 0.6	63.5 ± 0.6
C=N.CC(C)=C(C)Cl	+21.8 ± 0.6	102.9 ± 0.6

**B[C@@H](O)[C@@H](C)[C@H]1C[C@@H]1CCl**
CB[C@@H](O)[C@@H](C)/C=C/CCl	-18.2 ± 0.7	33.3 ± 0.7
B[C@@H](O)[C@@H](C)C(=C)CCCl	-5.6 ± 0.7	59.2 ± 0.7
B[C@@H](O)[C@@H](C)/C=C/CCCl	-5.7 ± 0.7	70.4 ± 2.1
B.C[C@H](C=O)[C@H]1C[C@@H]1CCl	+21.1 ± 0.7	108.8 ± 0.7

**CBCC(C)(C#CC)/C=N/C**
CC#CC1(C)C[B-]2(C)C1[NH+]2C	-7.9 ± 0.8	68.0 ± 2.1
C#CC.C=N/C=C(\C)CBC	+23.2 ± 0.8	86.8 ± 0.8

**CB1SC1C=O**
CB1OC=CS1	-46.6 ± 0.4	12.5 ± 0.4
C[BH-]1SC1C#[O+]	+16.4 ± 0.4	31.6 ± 0.6
CB1C=COS1	-9.4 ± 0.4	40.4 ± 2.0
C=BS/C=C\O	+32.2 ± 0.4	52.7 ± 0.5
CB1S/C1=C/O	+13.4 ± 0.4	63.1 ± 0.4

**C[C@@H](N)[C@@](F)(C#N)OC=N**
C#N.C[C@@H](N)[C@@](O)(F)C#N	+4.0 ± 0.7	58.2 ± 0.7
CC(N)C(=O)F.[C-]#[N+]C=N	+21.1 ± 0.7	67.9 ± 0.7
C[C@H]1NC(=N)[C@@]1(F)OC=N	+8.8 ± 0.7	86.2 ± 0.7

**BC.C[Si](C)(Cl)CC=O**
CBCl.C[SiH](C)CC=O	+2.1 ± 0.6	16.3 ± 0.6
C.C[Si](C)(Cl)CC1=[O+][BH2-]1	-2.6 ± 0.6	30.8 ± 0.6
C[BH2-]CC#[O+].C[SiH](C)Cl	+23.1 ± 0.6	55.5 ± 0.6